Easiest reactions found, calculated (electronic energies, gas phase; products apart; closed-shell steps only)

reaction, barrier, reaction energy (kJ/mol)
CCC(C)(O)OC#CCCl>>CCC(C)=O.O=C=CCCl,73 ± 3,-83 ± 3
CCC(C)(O)OC#CCCl>>C/C=C(\C)O.O=C=CCCl,124 ± 3,-35 ± 3
CCC(C)(O)OC#CCCl>>C=C(O)CC.O=C=CCCl,124 ± 3,-35 ± 3
CCC(C)(O)OC#CCCl>>CCC(C)=O.OC#CCCl,152 ± 3,49 ± 3
CCC(C)(O)OC#CCCl>>C=C(O)CC.OC#CCCl,178 ± 3,98 ± 3
CC1=C(O)NCB1CCl>>CC1=[B-](CCl)C[NH2+]C1=O,192 ± 3,34 ± 3
CC1=C(O)NCB1CCl>>CC1B(CCl)CNC1=O,249 ± 3,-21 ± 3
CC1=C(O)NCB1CCl>>CC1/[B-](=C/Cl)C[NH+]=C1O,265 ± 3,159 ± 3
CC1=C(O)NCB1CCl>>CC1=[B-](CCl)CN=C1[OH2+],310 ± 3,283 ± 3
CC1=C(O)NCB1CCl>>CC1B(CCl)CN=C1O,326 ± 3,37 ± 3
C=C[C@@H](C)[C@H](O)C(=O)CC>>CC[C@@]1(O)CC=C(C)[C@@H]1O,255 ± 2,-36 ± 2
C=C[C@@H](C)[C@H](O)C(=O)CC>>C/C=C1\OCC[C@@H](C)[C@@H]1O,256 ± 2,3 ± 2
C=C[C@@H](C)[C@H](O)C(=O)CC>>CCC(=O)[C@H]1OCC[C@H]1C,327 ± 2,-30 ± 2
C=C[C@@H](C)[C@H](O)C(=O)CC>>CCC(=O)C(O)C1(C)CC1,343 ± 9,22 ± 2
C=C[C@@H](C)[C@H](O)C(=O)CC>>C=CCC.CCC(=O)C=O,395 ± 2,85 ± 2
C=C[C@@H](C)[C@H](O)C(=O)CC>>C=CC(C)C=O.CCC=O,424 ± 2,87 ± 2